[1,3] shift of a group: 10 computed examples (electronic energies, gas phase; closed-shell steps only; machine-learned potential, ±0.6 kcal/mol)

reaction energy in kcal/mol
C=CC#CC(F)(Br)N=O | C=CC(F)=C=C(Br)N=O | -3
CO/C=C/C(C)(F)Cl | COC(Cl)/C=C(/C)F | 0
CO/C(C)=C(\F)OC | COC(C)(C)C(=O)F | -38
C=NOC(=O)CNC(C)=O | CC(=O)NCC(=O)CN=O | 21
CC#CCCF | C=C=C(C)CF | 2
CC/C=[O+]\[B-](F)(F)F | CCC(F)OB(F)F | 3
C=N/C(C)=C1\CCCC1=O | C=NC1(C)CCCC1=C=O | 10
C#CC(F)CCN | NCCC=C=CF | 3
C=C1CC1(C)[SiH2]Cl | CC1=C(C[SiH2]Cl)C1 | 11
CCCC(=O)O/N=C/N | CCCC(=O)C(N)N=O | 27